Isomers by computed energy, kcal/mol (gas phase, electronic energies; best shapes found)

C=C(C)CCOC(C)=O  0.0
C[C@@H]1C[C@@]2(C)OC[C@@H]1O2  2.9 ± 0.4
CC1=CCOC(C)(O)C1  3.8 ± 0.4
CC1=CC(C)(O)CCO1  5.2 ± 0.4
C=C(C)OCCC(C)=O  14.9 ± 0.4
C[C@]12CCO[C@](C)(C1)O2  15.0 ± 0.4
C=C1CC(C)(CCO)O1  27.7 ± 0.4
CC1=CC(C)(CCO)O1  32.2 ± 0.4

CCC/C=C/C=C\O  0.0
OC/C=C\C1CCC1  14.9 ± 0.3
C1CC(CC2CO2)C1  23.0 ± 0.3

O=C(CCF)C1CCC1  0.0
C=CC/C=C(\O)CCF  5.8 ± 0.6
O/C(=C/CF)C1CCC1  10.9 ± 0.6
OC(CCF)=C1CCC1  11.0 ± 0.6

CC(=O)/C=C\COC(C)=O  0.0
CC(=O)OCC/C=C\C=O  5.3 ± 0.4
CC(=O)O/C=C/C=C\CO  15.4 ± 0.4
CC(=O)OC/C=C\C1CO1  30.2 ± 0.4

C=CCC(F)(F)F  0.0
C=CC(F)(F)CF  15.1 ± 0.5
FCC1CC1(F)F  26.7 ± 0.5

C#CC(=O)CCl  0.0
O=C1C=C1CCl  6.0 ± 0.4
C#C/C(O)=C\Cl  7.1 ± 0.4
O=C1C/C1=C\Cl  13.1 ± 0.4
C=C1C(=O)C1Cl  17.4 ± 0.4
C#CC1(Cl)CO1  24.2 ± 0.4

N#C[C@H]1CC(=O)[C@@H](N)O1  0.0
N=C1N[C@H]2O[C@@H]1CC2=O  0.7 ± 0.6
N#CC(=O)CC(=O)CN  4.2 ± 0.6
N#C[C@H]1C=C(O)[C@@H](N)O1  5.2 ± 0.6
N#CC(O)CC(=O)C=N  5.8 ± 0.6
N#CC(O)/C=C(/[O-])C=[NH2+]  31.4 ± 0.6
N#CC(C[C]O)OC=N  60.8 ± 0.6

CC1(C)O[C@H](S)S[C@]1(C)Br  0.0
CC(C)(S)C(C)(Br)SC=O  1.4 ± 0.7
CC(C)(O)C(C)(Br)SC=S  5.3 ± 0.7
CC(S)(Br)C(C)(C)OC=S  10.9 ± 0.7
C=C(Br)C(C)(C)OC(S)S  23.9 ± 0.7

C/C=C\CCF  0.0
C=CC(C)CF  0.1 ± 0.4
CC(F)C1CC1  2.3 ± 0.4
CC[C@H]1C[C@@H]1F  7.9 ± 0.4

N#CCCC(=O)C(F)(F)F  0.0
N#CC/C=C(\O)C(F)(F)F  7.1 ± 0.7
N=C=CCC(=O)C(F)(F)F  26.6 ± 0.7
N=C1CC1C(=O)C(F)(F)F  37.1 ± 0.7
O=C(N=C1CC1)C(F)(F)F  37.7 ± 0.7
OC1(C(F)(F)F)CC=C=N1  73.8 ± 2.1